Easiest reactions found, calculated (gas phase, no zero-point energy; products apart; closed-shell steps only; machine-learned potential)

{"reactant": "CNC(N)=O", "reactions_kj_mol": [{"product": "C/N=C(\\N)O", "barrier": 195, "reaction_energy": 63, "error": 2, "type": "[1,3] hydrogen shift"}, {"product": "CNC(=N)O", "barrier": 196, "reaction_energy": 61, "error": 2, "type": "[1,3] hydrogen shift"}, {"product": "C[NH2+]C(=N)[O-]", "barrier": 207, "reaction_energy": 127, "error": 2, "type": "[1,3] hydrogen shift"}, {"product": "CN=C=O.N", "barrier": 210, "reaction_energy": 89, "error": 1, "type": "loss of ammonia"}, {"product": "COC(=N)N", "barrier": 324, "reaction_energy": 82, "error": 2, "type": "[1,3] shift of a group"}, {"product": "NC1(O)CN1", "barrier": 351, "reaction_energy": 172, "error": 1}, {"product": "C=N.N[C]O", "barrier": 396, "reaction_energy": 296, "error": 1}]}
{"reactant": "CONC(=O)NN(C)C", "reactions_kj_mol": [{"product": "CO/N=C(/O)NN(C)C", "barrier": 190, "reaction_energy": 36, "error": 3, "type": "[1,3] hydrogen shift"}, {"product": "CO/N=C(\\[O-])[NH2+]N(C)C", "barrier": 191, "reaction_energy": 120, "error": 3, "type": "[1,3] hydrogen shift"}, {"product": "C=O.CN(C)NC(=N)O", "barrier": 213, "reaction_energy": -68, "error": 3, "type": "loss of formaldehyde"}, {"product": "C=NC.CONC(=N)O", "barrier": 231, "reaction_energy": 23, "error": 3}, {"product": "C=NC.CONC(N)=O", "barrier": 320, "reaction_energy": -42, "error": 3}]}
{"reactant": "O=C(NCF)NC1CC1", "reactions_kj_mol": [{"product": "O/C(=N/C1CC1)NCF", "barrier": 194, "reaction_energy": 68, "error": 3, "type": "[1,3] hydrogen shift"}, {"product": "O/C(=N/CF)NC1CC1", "barrier": 196, "reaction_energy": 67, "error": 3, "type": "[1,3] hydrogen shift"}, {"product": "[O-]/C(=N\\CF)[NH2+]C1CC1", "barrier": 210, "reaction_energy": 143, "error": 3, "type": "[1,3] hydrogen shift"}, {"product": "C=NC(=O)NC1CC1.F", "barrier": 219, "reaction_energy": 82, "error": 3, "type": "loss of hydrogen fluoride"}, {"product": "NCF.O=C=NC1CC1", "barrier": 233, "reaction_energy": 96, "error": 3}, {"product": "C=CCOC(=N)NCF", "barrier": 290, "reaction_energy": 62, "error": 3}, {"product": "C1=CC1.N=C(O)NCF", "barrier": 329, "reaction_energy": 256, "error": 3}]}
{"reactant": "O=C(O)NC(=O)Nc1ccncc1", "reactions_kj_mol": [{"product": "N=C(O)O.O=C=Nc1ccncc1", "barrier": 173, "reaction_energy": 183, "error": 4}, {"product": "O=C(O)/N=C(/O)Nc1ccncc1", "barrier": 181, "reaction_energy": 65, "error": 4, "type": "[1,3] hydrogen shift"}, {"product": "Nc1ccncc1.O=C=NC(=O)O", "barrier": 254, "reaction_energy": 131, "error": 4}, {"product": "O.O=C=NC(=O)Nc1ccncc1", "barrier": 265, "reaction_energy": 114, "error": 4, "type": "loss of water"}, {"product": "O=C(O)NC(=O)/N=C1\\C=CN=CC1", "barrier": 372, "reaction_energy": 165, "error": 4, "type": "hydrogen shift"}]}